[1,4] shift of a group, calculated (electronic energies, gas phase; closed-shell steps only)

(reaction energy; kcal/mol)
- ClN(Br)SC1=COO1 → Cl/N=[S+]\[C-]1OOC1Br: -1.3 ± 0.6
- OCOC(Cl)=C=S → C=[O+]/C(Cl)=C(\O)[S-]: 20.6 ± 0.5
- CN=C=C=CNSC → CN=C=C(C)/C=[NH+]\[S-]: -11.6 ± 0.6
- CCC#COSF → CCC(F)=C=[O+][S-]: 21.7 ± 2.1